Calculated reactions, lowest barriers found (gas phase, electronic energies; closed-shell steps only; ±2 kJ/mol)

reaction, barrier, reaction energy (kJ/mol)
C/C=C/N=C/CN>>C[C@@H]1C=N[C@H]1CN,174,33
C/C=C/N=C/CN>>CC/C=N/C1CN1,347,48
CNC1=CCC[C@@]2(C)O[C@H]12>>C/N=C1/CCC[C@@]2(C)O[C@H]12,243,-40